Lowest calculated barriers found (gas phase, no zero-point energy; reactants and products apart; machine-learned potential, ±0.7 kcal/mol)

reaction, barrier, reaction energy (kcal/mol)
C=C(C(C)N=O)C(C)(C)O >> C/C=C(\CN=O)C(C)(C)O  26.1  -0.3
C=C(C(C)N=O)C(C)(C)O >> C=C(/C(C)=[NH+]\[O-])C(C)(C)O  47.4  -11.1
C=C(C(C)N=O)C(C)(C)O >> C#CC(C)(C)O.C/C=N\O  60.1  22.0
C=C(C(C)N=O)C(C)(C)O >> C=C(/C(C)=N\O)C(C)(C)O  64.8  -18.0
C=C(C(C)N=O)C(C)(C)O >> C=C(/C(C)=N/O)C(C)(C)O  65.5  -20.9
C=C(C(C)N=O)C(C)(C)O >> C[C@H](N=O)[C@]1(C)OC1(C)C  69.6  7.4
C=C(C(C)N=O)C(C)(C)O >> C=C(C)C(=C)C(C)N=O.O  72.0  12.6
O=CCC(F)F.P >> OC(P)CC(F)F  44.4  -12.1
O=CCC(F)F.P >> FC(F)CCOP  61.1  -20.3
O=CCC(F)F.P >> CC(F)F.O=CP  77.8  -0.7